Easiest calculated reactions found for Brc1ccccc1, by partner (gas phase, no zero-point energy; relative to separate molecules; ±0.03 eV)

| partner | products | barrier (eV) | reaction energy (eV) |
|---|---|---|---|
| pyrrole | Br[C@@]12C=C[C@@H](C=C1)[C@H]1C=CN[C@H]12 | 1.95 | 0.97 |
| 1,3-butadiene | C=C[C@H]1C[C@@H]2C=C[C@@]1(Br)C=C2 | 1.48 | 0.18 |
| formaldehyde oxide | BrC1=CC=C[C@H]2OOC[C@@H]12 | 0.27 | -1.45 |
| imidazole | BrC1=C[C@H]2C=C[C@@H]1[C@H]1NC=N[C@@H]21 | 1.86 | 0.75 |
| ozone | BrC1=C[C@H]2OOO[C@H]2C=C1 | 0.58 | -0.92 |
| dimethylborane | CB(C)C1C=CC(Br)=CC1 | 1.01 | 0.06 |
| methylborane | CBC1C=CC(Br)=CC1 | 0.74 | 0.04 |